Loss of hydrogen fluoride: 6 computed examples (gas phase, no zero-point energy; products apart; closed-shell steps only; ±0.6 kcal/mol)

(reaction energy, barrier; kcal/mol)
C[C@H](N(C)N)[C@](N)(O)F → CC(C(N)=O)N(C)N.F: -2, 28
CC[C@](N)(F)[C@](C)(SC)SN → CCC(=N)C(C)(SC)SN.F: 14, 31
C[C@H](F)[C@]1(C=S)S[C@@H]1CF → C=C[C@]1(C=S)S[C@@H]1CF.F: 14, 60
O=C=C(CO)CCF → C=CC(=C=O)CO.F: 9, 62
CC1=C(F)C1(F)F → C=C1C(F)=C1F.F: 38, 65
O=C(O)C(=O)C(F)F → F.O=C1OC(F)C1=O: 22, 71